Easiest computed reactions found for N=CCN, by partner (electronic energies, gas phase; relative to separate molecules; from a machine-learned potential, ±0.5 kcal/mol)

barrier and reaction energy in kcal/mol
cyclopentadiene → NC[C@@H]1N[C@H]2C=C[C@@H]1C2   23.1   -17.3
methylamine → CNC(N)CN   36.8   -17.1
nitrone → CN1CNC(CN)O1   16.1   -24.6
pyrrole → NC[C@@H](N)[C@@H]1C=CN=C1   23.5   -1.4
hydrogen cyanide → N=CN/C=C\N   34.8   -16.6
dimethylamine → CN(C)C(N)CN   34.6   -17.4